Easiest reactions found, calculated (electronic energies, gas phase; products apart; closed-shell steps only; ±0.8 kcal/mol)

# C/C(F)=C1/C/C1=C(\O)CCN

| product | barrier (kcal/mol) | reaction energy (kcal/mol) | kind |
|---|---|---|---|
| C=C(F)C1=C(C(O)CCN)C1 | 55.5 | 10.9 | [1,5] hydrogen shift |
| C/C(O)=C1/C/C1=C(/C)F.C=N | 105.8 | 23.7 |  |